Isomers by computed energy, eV (electronic energies, gas phase; best shapes found; ±0.03 eV)

CC1=C(C(C)C)N=CN[SiH2]1  0.00
C[C@@H]1CC[C@@H]2[SiH2]NCN=C12  0.00
C=C1[SiH2]NCN=C1C(C)C  0.74
C=C/C(=N\C[NH+]=[SiH-])C(C)C  2.10

C[C@@H]1N=CC2=NCC[C@H]2N1  0.00
C/C=N/C1CCNC1=C=N  1.30
C[C@@H]1N=C=C2NCC[C@H]2N1  1.88
C/C=N/C#CNCCC=N  2.24
CCNC1=C=NC(C)N=C1  2.33